Lowest calculated barriers found (gas phase, no zero-point energy; relative to the pair in contact; products in contact; ±0.6 kcal/mol)

Reactant: C=[NH2+].[N-]=[N+]=NCC1CC1
Product: C1N=NN(CC2CC2)[NH2+]1
Barrier: 17.7 kcal/mol
Reaction energy: 4.3 kcal/mol

Reactant: C=[NH2+].[N-]=[N+]=NCC1CC1
Product: C=CC[N+]#N.C=NCN
Barrier: 44.8 kcal/mol
Reaction energy: -9.8 kcal/mol